Calculated relative energies of isomers, kJ/mol (gas phase, no zero-point energy; best shapes found; ±2 kJ/mol)

CC1CCN=C(O)C1 < C=NC(=O)CC(C)C < C=N/C(O)=C/C(C)C < C/N=C1/OC1C(C)C
0, 74, 134, 199

CC(=O)c1cccc(N)c1 < CC(=O)C1=CC=CC(=N)C1 < CC(=O)C1=CC(=N)CC=C1
0, 110, 116